[4+2] cycloaddition: 10 computed examples (electronic energies, gas phase; relative to separate molecules; ±0.8 kcal/mol)

(reaction energy, barrier; kcal/mol)
C=C(S)C(=O)O.Clc1coc(Cl)n1 | C=C(S)[C@@]1(O)O[C@@H]2O[C@@]1(Cl)N=C2Cl | 15.8 | 41.8
ClC#CCCBr.N=C1C=CC1=O | O=C1C2=CC1C(CCBr)=C(Cl)N2 | -1.1 | 44.2
N=CCC(N)=O.OC#C/N=C\Br | NC(=O)C[C@@H]1N[C@@H](Br)N=C=C1O | -25.5 | 13.4
C=C(Br)/C=N/N.C=C(O)SC=O | NN1C=C(Br)CC(O)(SC=O)C1 | -29.7 | 32.5
C/C=C/C=S.CCC1=C(Cl)ON1 | CC[C@@]12NO[C@]1(Cl)[C@H](C)C=CS2 | -47.5 | 20.3
CB(O)C(C)=O.O=C=NC1=CC1 | CB(O)[C@@]1(C)O[C@H]2CC2=NC1=O | -14.5 | 32.1
S=C1C=NPC1.SC1=CON1Cl | S[C@@]12[C@@H](ON1Cl)SC1=CN2PC1 | 17.9 | 35.7
C=C(S)C(=O)O.Clc1coc(Cl)n1 | OC1=C(S)CN2C(Cl)=COC2(Cl)O1 | 10.7 | 33.8
C=C(N)C(=C)Cl.C=CC(=O)OC | C=CC1(OC)CC(Cl)=C(N)CO1 | -8.9 | 40.1
NC1=NCC1=S.O=C1CC=C1Br | NC1=C2CN1[C@@]1(Br)C(=O)C[C@H]1S2 | 14.7 | 34.0